Easiest reactions found, calculated (electronic energies, gas phase; products apart; closed-shell steps only; machine-learned potential)

reactant: C#CCCNCC(C)N
product: C=C=C.C=NCC(C)N
barrier: 207 ± 3 kJ/mol
reaction energy: 79 ± 3 kJ/mol

reactant: C#CCCNCC(C)N
product: C.C#CCCNCC=N
barrier: 363 ± 9 kJ/mol
reaction energy: 72 ± 3 kJ/mol

* * *

reactant: CNOC(C)N(C)NC
product: C=N.CNN(C)C(C)O
barrier: 244 ± 3 kJ/mol
reaction energy: -80 ± 3 kJ/mol

reactant: CNOC(C)N(C)NC
product: C=NC(C)ONC.CN
barrier: 307 ± 3 kJ/mol
reaction energy: -14 ± 3 kJ/mol

* * *

reactant: CO[C@@H]1C[C@@]1(O)SN
product: C[OH+][CH-]CC(=O)SN
barrier: 196 ± 2 kJ/mol
reaction energy: 187 ± 2 kJ/mol

reactant: CO[C@@H]1C[C@@]1(O)SN
product: COC(N)CC(O)=S
barrier: 235 ± 2 kJ/mol
reaction energy: -147 ± 2 kJ/mol

reactant: CO[C@@H]1C[C@@]1(O)SN
product: COC1CC1=O.NS
barrier: 245 ± 2 kJ/mol
reaction energy: 134 ± 3 kJ/mol

reactant: CO[C@@H]1C[C@@]1(O)SN
product: COC(C)C(=O)SN
barrier: 306 ± 2 kJ/mol
reaction energy: -132 ± 2 kJ/mol

reactant: CO[C@@H]1C[C@@]1(O)SN
product: COC1C=C1SN.O
barrier: 309 ± 2 kJ/mol
reaction energy: 124 ± 2 kJ/mol

* * *

reactant: C#CC(Br)(CC)CC
product: Br.C#C/C(=C\C)CC
barrier: 190 ± 2 kJ/mol
reaction energy: 66 ± 3 kJ/mol

reactant: C#CC(Br)(CC)CC
product: CCC(=C=CBr)CC
barrier: 196 ± 2 kJ/mol
reaction energy: -5 ± 2 kJ/mol

reactant: C#CC(Br)(CC)CC
product: CCC1(CC)C=C1Br
barrier: 244 ± 9 kJ/mol
reaction energy: 84 ± 2 kJ/mol

reactant: C#CC(Br)(CC)CC
product: C=C.C=C=C(Br)CC
barrier: 250 ± 2 kJ/mol
reaction energy: 113 ± 2 kJ/mol

reactant: C#CC(Br)(CC)CC
product: CCC1=C(Br)CCC1
barrier: 319 ± 2 kJ/mol
reaction energy: -132 ± 2 kJ/mol

* * *

reactant: O/C=C1/NNCO1
product: C=N.N=C(O)C=O
barrier: 159 ± 2 kJ/mol
reaction energy: -62 ± 2 kJ/mol

reactant: O/C=C1/NNCO1
product: C=NNC(=O)CO
barrier: 197 ± 2 kJ/mol
reaction energy: -92 ± 2 kJ/mol

reactant: O/C=C1/NNCO1
product: OC=C=NNCO
barrier: 352 ± 2 kJ/mol
reaction energy: 80 ± 2 kJ/mol

* * *

reactant: CCC(F)C(=O)C(N)N
product: CC[C@@H](F)[C@@](N)(O)C=N
barrier: 157 ± 3 kJ/mol
reaction energy: 12 ± 3 kJ/mol

reactant: CCC(F)C(=O)C(N)N
product: CC[C@@H](F)[C@@]1(O)N[C@@H]1N
barrier: 238 ± 3 kJ/mol
reaction energy: 81 ± 3 kJ/mol

reactant: CCC(F)C(=O)C(N)N
product: CC/C(F)=C(\O)C(N)N
barrier: 307 ± 3 kJ/mol
reaction energy: 34 ± 3 kJ/mol

reactant: CCC(F)C(=O)C(N)N
product: CCC(F)C(O)=C(N)N
barrier: 332 ± 3 kJ/mol
reaction energy: 16 ± 3 kJ/mol